Easiest reactions found, calculated (electronic energies, gas phase; products apart; machine-learned potential)

Reactant: BN(C)[C@@](O)([SiH3])[C@H](C)C(=C)C
Product: C[C@@H]1CBN(C)[C@@](O)([SiH3])[C@@H]1C
Reaction energy: -118 ± 3 kJ/mol
Barrier: 96 ± 3 kJ/mol

Reactant: BN(C)[C@@](O)([SiH3])[C@H](C)C(=C)C
Product: C[C@@H]1[C@@H](C)CBN(C)[C@@]1(O)[SiH3]
Reaction energy: -116 ± 3 kJ/mol
Barrier: 100 ± 3 kJ/mol

Reactant: BN(C)[C@@](O)([SiH3])[C@H](C)C(=C)C
Product: BN(C)C(=O)[SiH3].CC=C(C)C
Reaction energy: -12 ± 3 kJ/mol
Barrier: 146 ± 3 kJ/mol

Reactant: BN(C)[C@@](O)([SiH3])[C@H](C)C(=C)C
Product: BN(C)[C@]1([SiH3])OC[C@H](C)[C@H]1C
Reaction energy: -47 ± 3 kJ/mol
Barrier: 317 ± 3 kJ/mol

Reactant: C/C(=C/NO)ON
Product: CC(=O)/C=N/O.N
Reaction energy: -204 ± 2 kJ/mol
Barrier: 83 ± 9 kJ/mol

Reactant: C/C(=C/NO)ON
Product: CC(=C=N)ON.O
Reaction energy: -47 ± 2 kJ/mol
Barrier: 292 ± 2 kJ/mol

Reactant: C=CSC(CS)CN=C
Product: C=N/C=C/CS.CC=S
Reaction energy: +72 ± 3 kJ/mol
Barrier: 177 ± 3 kJ/mol

Reactant: C=CSC(CS)CN=C
Product: C=NCC1CS[S+]1[CH-]C
Reaction energy: +101 ± 3 kJ/mol
Barrier: 194 ± 9 kJ/mol

Reactant: C=CSC(CS)CN=C
Product: C=NC/C=C/S.CC=S
Reaction energy: +88 ± 3 kJ/mol
Barrier: 195 ± 3 kJ/mol

Reactant: C=CSC(CS)CN=C
Product: C=NCC1CSCCS1
Reaction energy: -87 ± 3 kJ/mol
Barrier: 254 ± 3 kJ/mol

Reactant: C=CSC(CS)CN=C
Product: C=CSC(=C)CN=C.S
Reaction energy: +87 ± 3 kJ/mol
Barrier: 306 ± 3 kJ/mol

Reactant: C=CSC(CS)CN=C
Product: C=CSC1CSN(C)C1
Reaction energy: -12 ± 3 kJ/mol
Barrier: 337 ± 3 kJ/mol

Reactant: C=CSC(CS)CN=C
Product: C=CSCCN=C.C=S
Reaction energy: +116 ± 3 kJ/mol
Barrier: 346 ± 3 kJ/mol

Reactant: C[C@@H](S)[C@H](N)/N=C\O
Product: CC(S)/C=N/C=O.N
Reaction energy: +69 ± 2 kJ/mol
Barrier: 89 ± 2 kJ/mol

Reactant: C[C@@H](S)[C@H](N)/N=C\O
Product: CC(S)/C=N\C=O.N
Reaction energy: +76 ± 2 kJ/mol
Barrier: 102 ± 2 kJ/mol

Reactant: C[C@@H](S)[C@H](N)/N=C\O
Product: CCS.N/C=N/C=O
Reaction energy: +44 ± 2 kJ/mol
Barrier: 229 ± 2 kJ/mol

Reactant: C[C@@H](S)[C@H](N)/N=C\O
Product: CCS.N/C=N\C=O
Reaction energy: +37 ± 2 kJ/mol
Barrier: 245 ± 3 kJ/mol

Reactant: C[C@@H](S)[C@H](N)/N=C\O
Product: C=CS.N/C=N\CO
Reaction energy: +136 ± 2 kJ/mol
Barrier: 300 ± 2 kJ/mol

Reactant: C[C@@H](S)[C@H](N)/N=C\O
Product: C/C=C(N)\N=C/O.S
Reaction energy: +76 ± 2 kJ/mol
Barrier: 310 ± 2 kJ/mol